Easiest reactions found, calculated (electronic energies, gas phase; reactants and products apart)

reaction, barrier, reaction energy (eV)
PN1N=CN1>>N=C/N=N/P,0.87 ± 0.02,-0.92 ± 0.02
PN1N=CN1>>PN1[CH-][NH+]=N1,1.49 ± 0.02,0.60 ± 0.03
PN1N=CN1>>C#N.N=NP,1.72 ± 0.09,-0.50 ± 0.02
PN1N=CN1>>P[N+]1=NC[N-]1,1.89 ± 0.02,0.60 ± 0.02
PN1N=CN1>>[PH-]N1NC=[NH+]1,2.20 ± 0.02,1.72 ± 0.02
PN1N=CN1>>N/C=N\N=P,2.31 ± 0.02,-1.56 ± 0.02
CCC#C/C(=N\C)NC>>C=NC(=C=CCC)NC,1.77 ± 0.03,0.65 ± 0.03
CCC#C/C(=N\C)NC>>CC=C=C=C([N-]C)[NH2+]C,2.81 ± 0.03,2.17 ± 0.03
CCC#C/C(=N\C)NC>>C#CCC.CN=C=NC,3.51 ± 0.03,1.18 ± 0.03
CC(=C=S)CN.CC(C)(O)N=O>>C=C(CN)C(=S)ONC(C)(C)O,1.18 ± 0.04,-1.38 ± 0.04
CC(=C=S)CN.CC(C)(O)N=O>>CC(C=S)(CN)OC(C)(C)N=O,2.63 ± 0.04,-0.37 ± 0.04
C=NOC(=C)[SiH3]>>C#N.CC(=O)[SiH3],1.26 ± 0.02,-1.40 ± 0.02
NC(=C=O)C1=C(O)OC1>>N/C(C=O)=C1\COC1=O,0.80 ± 0.03,-1.91 ± 0.03
NC(=C=O)C1=C(O)OC1>>C=C(C(=O)O)C(N)=C=O,1.03 ± 0.03,-1.87 ± 0.03
NC(=C=O)C1=C(O)OC1>>N[C@@H]1C(=O)[C@]12COC2=O,1.97 ± 0.03,-0.45 ± 0.03
NC(=C=O)C1=C(O)OC1>>NC(=C=O)C(=C=O)CO,2.53 ± 0.03,-0.55 ± 0.03
C1=C2[SiH2]C2C1.CN1CC1(C)O>>CN1C[C@@]1(C)O[C@]12CC[C@H]1[SiH2]2,1.82 ± 0.03,-1.81 ± 0.03
O=NC1(O)CCCP1Cl>>O/N=C(/O)CC/C=P/Cl,1.65 ± 0.03,-0.03 ± 0.03
O=NC1(O)CCCP1Cl>>Cl.O=NC1(O)CCC=P1,2.63 ± 0.03,1.49 ± 0.03
O=NC1(O)CCCP1Cl>>O.O=NC1=CCCP1Cl,3.15 ± 0.03,0.55 ± 0.03
O=NC1(O)CCCP1Cl>>CCCP(Cl)C(=O)N=O,3.97 ± 0.03,0.73 ± 0.09
C=COC/C(C)=N\N>>C=C(C)N(N)CC=O,1.88 ± 0.03,-0.08 ± 0.02
C=COC/C(C)=N\N>>C=COCC(=C)NN,3.04 ± 0.02,0.35 ± 0.02